Calculated reactions (gas phase, no zero-point energy; closed-shell steps only)

Reactions of C=C1CC(N)=NC(N)CO1
→ C=C1CC(=N)NC(N)CO1: barrier 197 ± 3 kJ/mol
→ C=C(N)/N=C(/N)CC(C)=O: barrier 221 ± 3 kJ/mol
→ C[C@@]12CC(N)=N[C@@H](CO1)N2: barrier 240 ± 3 kJ/mol
→ C=C=C/C(N)=N\C(N)CO: barrier 302 ± 3 kJ/mol
→ C=C1CC(N)=NC([NH3+])[CH-]O1: barrier 307 ± 3 kJ/mol


Reactions of NC1OCC1(Cl)Cl
→ N[C@@H](Cl)[C@]1(Cl)CO1: barrier 182 ± 2 kJ/mol
→ C=O.NC=C(Cl)Cl: barrier 190 ± 2 kJ/mol
→ N=CC(Cl)(Cl)CO: barrier 193 ± 2 kJ/mol
→ C=C(Cl)Cl.NC=O: barrier 206 ± 2 kJ/mol
→ Cl.NC1OC=C1Cl: barrier 269 ± 2 kJ/mol
→ Cl.NC1=C(Cl)CO1: barrier 298 ± 2 kJ/mol


Reactions of CC(=S)OC#C/C=C\CN
→ CC(=S)OC=C=C/C=C/N: barrier 172 ± 3 kJ/mol
→ C=C=S.NC/C=C\C=C=O: barrier 175 ± 3 kJ/mol
→ CC(=S)OC#CCC1CN1: barrier 325 ± 3 kJ/mol


Reactions of CSC1(F)CO1
→ CSC(F)C=O: barrier 226 ± 2 kJ/mol
→ CSC(=O)CF: barrier 250 ± 2 kJ/mol
→ CF.S=C1CO1: barrier 357 ± 2 kJ/mol


Reactions of CC(C=[N+]=[N-])CC=O
→ C=C(C)CC=O.N#N: barrier 132 ± 2 kJ/mol
→ CC1C=[O+][CH-]C1.N#N: barrier 135 ± 2 kJ/mol
→ C[C@@H]1C[C@@H]2N=N[C@H]1O2: barrier 138 ± 2 kJ/mol
→ CC1C=NNC(=O)C1: barrier 180 ± 2 kJ/mol
→ C[C@@H]1C=NN[C@H]1C=O: barrier 185 ± 2 kJ/mol
→ C[C@@H]1C=NN[C@@H]1C=O: barrier 188 ± 2 kJ/mol
→ O=CCC1C=NNC1: barrier 222 ± 3 kJ/mol
→ C/C(=C\N=N)CC=O: barrier 229 ± 2 kJ/mol


Reactions of CC(C)=COC(=O)CBr
→ C=C(C)C=O.O=CCBr: barrier 276 ± 3 kJ/mol
→ CC(C)=CO/C(O)=C\Br: barrier 295 ± 3 kJ/mol
→ CC(C)=CO.O=C=CBr: barrier 312 ± 3 kJ/mol


Reactions of CCC(C)(CC)C(C)(N)OC
→ C=C(N)OC.CCC(C)CC: barrier 451 ± 3 kJ/mol


Reactions of CC(CN(C)C)O[N+](=O)[O-]
→ CC(=O)CN(C)C.O=NO: barrier 187 ± 3 kJ/mol
→ C/C=C/N(C)C.O=[N+]([O-])O: barrier 192 ± 3 kJ/mol
→ CC(C[N+](C)(C)[O-])ON=O: barrier 251 ± 3 kJ/mol


Reactions of CC(CC=O)N[N+](=O)[O-]
→ CC(CC=O)/N=[N+](\[O-])O: barrier 168 ± 3 kJ/mol
→ CC(=N)CC=O.O=NO: barrier 223 ± 3 kJ/mol
→ C=CCC=O.N=[N+]([O-])O: barrier 254 ± 3 kJ/mol


Reactions of C=C(F)[C@@H](CCC)[C@@H](O)F
→ CCC/C=C(\C)F.O=CF: barrier 162 ± 3 kJ/mol
→ CCC/C=C(/C)F.O=CF: barrier 170 ± 3 kJ/mol
→ C=C(F)C(C=O)CCC.F: barrier 201 ± 3 kJ/mol
→ C#C[C@@H](CCC)[C@@H](O)F.F: barrier 322 ± 3 kJ/mol
→ C=C=C(CCC)C(O)F.F: barrier 325 ± 3 kJ/mol


Reactions of C=C(CBr)C(C)(C)CC
→ C=C.CC(C)=C(C)CBr: barrier 238 ± 3 kJ/mol


Reactions of CC(=O)N(C)CSC(C)CF
→ C=C(C)SCN(C)C(C)=O.F: barrier 273 ± 3 kJ/mol
→ C=CCF.CC(=O)N(C)CS: barrier 324 ± 4 kJ/mol
→ C/N=C\SC(C)CF.C[C]O: barrier 370 ± 3 kJ/mol
→ C=NCSC(C)CF.CC=O: barrier 390 ± 3 kJ/mol